Lowest calculated barriers found (electronic energies, gas phase; products apart; closed-shell steps only; ±2 kJ/mol)

reaction, barrier, reaction energy (kJ/mol)
O=C(O)C/C=N/Cc1ccncc1 -> C/C=N/Cc1ccncc1.O=C=O | 316 | -28
CN(C)C/N=C\C=O -> CN(C)/C=N/C=C\O | 125 | -68
CN(C)C/N=C\C=O -> CN(C)/C=N/C1CO1 | 177 | 5
CN(C)C/N=C\C=O -> C=NC.C=NCC=O | 200 | 64
CN(C)C/N=C\C=O -> C[N+](C)=CN/C=C\[O-] | 207 | 15
CN(C)C/N=C\C=O -> CN(C)CN=C=CO | 326 | 80